Isomers, calculated energies in kJ/mol (electronic energies, gas phase; best shapes found; machine-learned potential, ±2 kJ/mol)

CN1CC(N)=C(C=O)C1 < CN1CC(=N)/C(=C\O)C1 < CN(C)C/C(C#N)=C/O
0, 20, 49

CN[C@H]1C[C@H](C)S[Si@@H]1C < CN[C@H]1C[C@@H](S)C[Si@@H]1C < C/N=C/[Si@@H](C)C[C@@H](C)S < C[NH2+][C@H]1C[C@@H](S)C[Si-]1C
0, 86, 118, 274

C=CC1=CCCBN1 < C=CC12C=CC[BH-]1[NH2+]2 < BC/C=C\C(=N)C=C
0, 146, 257

N/C(O)=C\C(F)=S < N=C(O)CC(F)=S < OC1(F)C=CNS1 < NS/C(F)=C\C=O < OC1C=C(F)SN1
0, 36, 86, 115, 121

O=C(F)NCO < NCOC(=O)F < OC1(F)NCO1
0, 14, 124

C1CCP[SiH2]C1 < CC1CC[SiH2]P1 < C=P[SiH2]CCC < C=CCCP[SiH3] < CCCCP=[SiH2]
0, 3, 88, 116, 123